Easiest reactions found, calculated (gas phase, no zero-point energy; reactants and products apart; closed-shell steps only; machine-learned potential)

From COC12COCN1O2
* COC(=O)COC=N, energy change -63.3 ± 0.6 kcal/mol; barrier 46.4 ± 0.6 kcal/mol
* COC1=COCN1O, energy change 2.2 ± 0.6 kcal/mol; barrier 65.2 ± 0.6 kcal/mol

* * *

From C=C(N)CC(=C)C=O
* C=C1CC(=N)CC1O, energy change -4.7 ± 0.6 kcal/mol; barrier 43.3 ± 0.6 kcal/mol
* N[C@]12CC[C@@]1(C=O)C2, energy change 13.8 ± 0.6 kcal/mol; barrier 44.3 ± 0.6 kcal/mol
* CC1(C=O)CC(=N)C1, energy change 4.0 ± 0.6 kcal/mol; barrier 55.3 ± 2.1 kcal/mol

* * *

From O=c1ccn(Br)cc1
* OC1=C=CN(Br)C=C1, energy change 38.2 ± 0.6 kcal/mol; barrier 60.3 ± 0.6 kcal/mol
* C#C.O=C=C/C=N/Br, energy change 66.0 ± 0.6 kcal/mol; barrier 86.6 ± 0.6 kcal/mol

* * *

From C#CCCN(C=O)CCC#C
* C#CCCN1CC=C=COC1, energy change 35.0 ± 0.8 kcal/mol; barrier 80.9 ± 0.8 kcal/mol
* C#CCC1C(=C)CCN1C=O, energy change -30.6 ± 0.8 kcal/mol; barrier 81.7 ± 2.2 kcal/mol
* C#CC=C.C#CCCNC=O, energy change 18.2 ± 0.8 kcal/mol; barrier 82.4 ± 0.8 kcal/mol
* C#CCCNCCC#C.[C-]#[O+], energy change 17.9 ± 0.8 kcal/mol; barrier 87.1 ± 0.8 kcal/mol
* C#CCC.C#CCCN=C=O, energy change 8.9 ± 0.8 kcal/mol; barrier 95.1 ± 0.8 kcal/mol

* * *

From CCO/C(=C(\C)F)C(F)F
* C=C.CC(F)C(=O)C(F)F, energy change 11.2 ± 0.7 kcal/mol; barrier 48.1 ± 0.7 kcal/mol
* CCO/C(=C\F)C(C)(F)F, energy change -1.8 ± 0.7 kcal/mol; barrier 66.3 ± 0.7 kcal/mol
* CCC(C)(F)C(=O)C(F)F, energy change -18.8 ± 0.7 kcal/mol; barrier 78.4 ± 2.1 kcal/mol
* C=C(F)/C(=C\F)OCC.F, energy change 21.1 ± 0.7 kcal/mol; barrier 79.7 ± 0.7 kcal/mol

* * *

From CC[C@H](Cl)[C@H](N)CF
* C/C=C/C(N)CF.Cl, energy change 19.6 ± 0.6 kcal/mol; barrier 52.4 ± 0.6 kcal/mol
* CC/C=C(\N)CF.Cl, energy change 14.3 ± 0.6 kcal/mol; barrier 55.1 ± 0.6 kcal/mol
* C=C(N)C(Cl)CC.F, energy change 7.0 ± 0.6 kcal/mol; barrier 65.2 ± 0.6 kcal/mol
* C[C@@H](Cl)C[C@H](N)CF, energy change -0.8 ± 0.6 kcal/mol; barrier 68.3 ± 0.6 kcal/mol
* CC[C@H](Cl)[C@H]([NH3+])[CH-]F, energy change 69.5 ± 0.6 kcal/mol; barrier 75.9 ± 0.6 kcal/mol
* CCCCl.N=CCF, energy change 22.3 ± 0.6 kcal/mol; barrier 109.1 ± 0.6 kcal/mol

* * *

From COn1ccc(=O)cc1
* C=O.O=C1C=CN=CC1, energy change -8.8 ± 0.7 kcal/mol; barrier 42.6 ± 0.8 kcal/mol
* CO.O=C1C=C=NC=C1, energy change 29.4 ± 0.7 kcal/mol; barrier 83.3 ± 0.7 kcal/mol
* C#C.CO/N=C/C=C=O, energy change 65.8 ± 0.6 kcal/mol; barrier 88.3 ± 0.7 kcal/mol

* * *

From CC(C)CN(C=O)CB(O)O
* CC(C)CNCB(O)O.[C-]#[O+], energy change 22.6 ± 0.8 kcal/mol; barrier 93.7 ± 0.8 kcal/mol

* * *

From CN(C=O)CB(O)O
* CNCB(O)OC=O, energy change 13.0 ± 0.6 kcal/mol; barrier 42.8 ± 0.6 kcal/mol
* CN(C)C=O.O=BO, energy change 25.2 ± 0.6 kcal/mol; barrier 65.7 ± 0.6 kcal/mol
* CO/C=N/CB(O)O, energy change 15.3 ± 0.6 kcal/mol; barrier 77.7 ± 0.6 kcal/mol
* COB(O)CNC=O, energy change 9.3 ± 0.6 kcal/mol; barrier 86.6 ± 0.6 kcal/mol

* * *

From N/C(F)=C1\CCC1N
* F.N=C=C1CCC1N, energy change 20.9 ± 0.6 kcal/mol; barrier 51.8 ± 0.6 kcal/mol
* N=C(F)[C@H]1CC[C@@H]1N, energy change -12.3 ± 0.6 kcal/mol; barrier 63.3 ± 0.6 kcal/mol
* N.N=C(F)C1=CCC1, energy change 7.3 ± 0.6 kcal/mol; barrier 64.4 ± 0.6 kcal/mol
* N=C(F)[C@H]1CC[C@H]1N, energy change -11.6 ± 0.6 kcal/mol; barrier 65.5 ± 0.6 kcal/mol
* CC/C(C=N)=C(\N)F, energy change -16.5 ± 0.6 kcal/mol; barrier 90.9 ± 0.6 kcal/mol

* * *

From C1COSO1.CN1[C@H](O)[C@H]1O
* CN(SOCCO)C(O)C=O, energy change -42.0 ± 0.8 kcal/mol; barrier 24.9 ± 0.9 kcal/mol

* * *

From CC[C@H]1CC[C@@H](CBr)C1
* Br.C=C1CCC(CC)C1, energy change 19.6 ± 0.6 kcal/mol; barrier 55.5 ± 0.6 kcal/mol